Computed activation energies (electronic energies, gas phase; closed-shell steps only; machine-learned potential)

**C=NC1(N)SC1(C)C**
→ CC1(C)SCN=C1N: barrier 13.4 ± 0.6 kcal/mol  ([1,3] shift of a group)
→ CC/N=C(/N)C(C)=S: barrier 66.1 ± 0.6 kcal/mol

* * *

**C=C([BH2-][NH+]1CSC1=C=O)C1=CC1**
→ C=C([BH2-]N1C[SH+]C1=C=O)C1=CC1: barrier 67.9 ± 0.8 kcal/mol  (hydrogen shift)

* * *

**C=C(/N=N\C1=CCO1)NO**
→ ONC1=NN=C2OCC2C1: barrier 17.8 ± 0.7 kcal/mol  (ring closure (ring of 6))
→ C=C1[N-]N=C2OCC2[NH+]1O: barrier 38.0 ± 0.8 kcal/mol  (ring closure (ring of 6))

* * *

**C=NC1=C=C(C(C)O)CCO1**
→ CC(O)C1=C2CN=C2OCC1: barrier 11.1 ± 0.8 kcal/mol  (ring closure (ring of 4))
→ C=NC#CC(=C)C(C)O.C=O: barrier 39.0 ± 0.8 kcal/mol  (retro-[4+2] cycloaddition)
→ C=NC#C[C@@H](CC=O)[C@@H](C)O: barrier 51.9 ± 0.8 kcal/mol
→ C=CC1=C=C(N=C)OCC1.O: barrier 68.8 ± 0.8 kcal/mol  (loss of water)
→ C=NC1=C2[C@@H]([C@@H](C)O)[C@@H]2CO1: barrier 71.8 ± 2.2 kcal/mol